Isomers by computed energy, kcal/mol (gas phase, electronic energies; best shapes found)

CC(=C=S)C(=O)F  0
CC(=C=O)C(F)=S  7 ± 1
CC1=C(F)SC1=O  12 ± 1
O=CC1=C(F)SC1  20 ± 1
CSC(F)=C=C=O  29 ± 1
O=C1C/C1=C(/F)S  52 ± 1

C[C@]1(S)CN=C[C@@H]1Br  0
CN/C(Br)=C\C(C)=S  5 ± 1
CC1(S)C=C(Br)NC1  5 ± 1
C/C(=C/C(=N)Br)CS  6 ± 1
C[C@]12CN[C@](Br)(C1)S2  11 ± 1
CC1(S)[CH-][NH+]=C(Br)C1  34 ± 1

C=C(C)C1CC=C(N)O1  0
CC(C)(C=O)CC#CN  21 ± 1
C=C=C(N)OC=C(C)C  35 ± 1

CC(=O)/N=C/Cl  0
O=C1CN1CCl  30 ± 1
ClC/N=C1\CO1  37 ± 1
ClC/N=C1/CO1  39 ± 1

CC(=O)C(=O)C=N  0
C=C(O)C(=O)C=N  4 ± 1
C=C1OC(N)C1=O  14 ± 1
C=C([O-])C(=O)C=[NH2+]  38 ± 2

CC(=N)C(C)CF  0
C=C(N)C(C)CF  4 ± 1
[CH-]=C([NH3+])C(C)CF  75 ± 1